Loss of ethane, calculated (gas phase, no zero-point energy; products apart; closed-shell steps only; from a machine-learned potential, ±0.6 kcal/mol)

(reaction energy; kcal/mol)
- CCC(C)(C)C=C=N → CC.CC(C)=CC#N: -8.3
- CCC(S)CN(C)N → CC.CN(N)CC=S: 22.7
- BC(CS)C(=O)CC → BC(=C=O)CS.CC: 9.2
- CCSC(O)(CC)CO → CC.CCSC(=O)CO: 4.3
- CC[Si](C)(O)NC → C/N=[Si](\C)O.CC: 48.3
- CC[C@@](O)(CN)[C@@H](C)N → CC.CC(N)C(=O)CN: 11.4